Calculated reactions, lowest barriers found (electronic energies, gas phase; relative to the pair in contact; products in contact; machine-learned potential, ±0.7 kcal/mol)

Start: CC#[O+].CP(C)CC(=O)Cl

| product | barrier (kcal/mol) | reaction energy (kcal/mol) |
|---|---|---|
| CC(=O)Cl.CP(C)CC#[O+] | 7.3 | -4.8 |
| C=C=O.CP(C)CC(=[OH+])Cl | 24.7 | 16.9 |

Start: CC#CCC(=O)Cl.CC#[O+]

| product | barrier (kcal/mol) | reaction energy (kcal/mol) |
|---|---|---|
| CC#CCC#[O+].CC(=O)Cl | 8.1 | -0.3 |
| CC1=[O+]C(C)=C2CC2(Cl)O1 | 22.7 | 12.6 |
| CC#C/C=C(\Cl)OC(C)=[OH+] | 23.7 | 3.8 |

Start: CC#[O+].CC(=O)NCC(=O)Cl

| product | barrier (kcal/mol) | reaction energy (kcal/mol) |
|---|---|---|
| CC(=O)/[NH+]=C/C(Cl)OC(C)=O | 33.9 | 3.3 |

Start: CC#[O+].O=C(Cl)CB(O)O

| product | barrier (kcal/mol) | reaction energy (kcal/mol) |
|---|---|---|
| CC(=O)Cl.[O+]#CCB(O)O | 7.0 | -6.6 |